Calculated reactions (electronic energies, gas phase; relative to separate molecules; machine-learned potential, ±0.5 kcal/mol)

Reactions of C=COC.COC(=O)/C=C/c1ccco1
- COC(=O)[C@@H]1C=C2OC=C[C@@H]2C[C@@H]1OC: activation energy 32 kcal/mol

* * *

Reactions of C=COC.COC(=O)/C=C/O
- COC(=O)[C@@H](C=O)[C@@H](C)OC: activation energy 22 kcal/mol
- COC1=C[C@@H](O)C[C@H](OC)O1: activation energy 33 kcal/mol
- COCCC(C=O)C(=O)OC: activation energy 35 kcal/mol
- COC1=C[C@@H](O)[C@@H](OC)CO1: activation energy 43 kcal/mol
- COC(=O)[C@H]1[C@@H](OC)C[C@@H]1O: activation energy 48 kcal/mol
- C=COCC(O)/C=C(\O)OC: activation energy 65 kcal/mol

* * *

Reactions of C=COC.COC(=O)/C=C\C=O
- COC1=C[C@@H](C=O)C[C@H](OC)O1: activation energy 22 kcal/mol
- COC1=C[C@@H](C=O)C[C@@H](OC)O1: activation energy 24 kcal/mol
- COC1=C[C@@H](C=O)[C@H](OC)CO1: activation energy 36 kcal/mol

* * *

Reactions of CN.COC(=O)/C=C/c1ccncc1
- CNC(=O)/C=C/c1ccncc1.CO: activation energy 40 kcal/mol